Computed reactions and their energies (electronic energies, gas phase; reactants and products apart; closed-shell steps only; machine-learned potential, ±0.6 kcal/mol)

Start: CCSCOC/C=C(/N)Cl

| product | reaction energy (kcal/mol) |
|---|---|
| CCSCOCC=C=N.Cl | 25.2 |


Start: CC(C)C(N)(O)CS

| product | reaction energy (kcal/mol) |
|---|---|
| CC(C)C(=O)CS.N | 9.1 |
| CC(C)/C(N)=C/S.O | 13.0 |
| CC(C)C(=N)CS.O | 13.4 |
| CC(C)/C(O)=C/S.N | 14.7 |
| CC(C)C(N)=O.CS | -0.2 |
| CCC.NC(=O)CS | 0.1 |


Start: CC=C=C1C2=NCC(C)=CC12

| product | reaction energy (kcal/mol) |
|---|---|
| CC=C=C1C2=C1N1CC1(C)C2 | 44.5 |


Start: C1=NN=CON=1.O=C1CNC1S

| product | reaction energy (kcal/mol) |
|---|---|
| SC1=C(OC2NN=C=NO2)CN1 | -1.7 |


Start: CC/C(C)=C(/F)C(N)CC

| product | reaction energy (kcal/mol) |
|---|---|
| C/C=C(C)/C(F)=C/CC.N | 11.1 |
| C=C.CCC(C)/C(F)=C\N | 28.6 |
| CC.CC/C(C)=C(/F)C=N | 16.4 |


Start: CC[C@@]1(F)[C@@H](C)[C@@H]1N=N

| product | reaction energy (kcal/mol) |
|---|---|
| C/C=C(/F)C(C)/C=N/N | -12.4 |
| CC/C(F)=C(C)/C=N\N | -14.1 |